Calculated start, saddle point and product (gas phase, no zero-point energy; machine-learned potential, ±2 kJ/mol)

CC1([SiH2]N)C=CC1 → C=C/C=C(/C)[SiH2]N (ring opening)

Start (Å)
C 0.81 -1.14 -1.03
C -0.17 -0.33 -0.21
Si 0.43 0.06 1.52
N 1.95 0.84 1.47
C -1.62 -0.80 -0.22
C -2.09 0.32 -0.79
C -0.74 0.97 -0.92
H 0.96 -2.13 -0.59
H 1.78 -0.65 -1.09
H 0.42 -1.29 -2.05
H 0.64 -1.17 2.31
H -0.65 0.86 2.16
H 2.05 1.76 1.07
H 2.62 0.70 2.20
H -2.08 -1.71 0.12
H -3.09 0.66 -1.04
H -0.37 1.08 -1.94
H -0.60 1.92 -0.39

Saddle point (Å), 113 kJ/mol above the start
C 0.83 -1.62 -0.85
C -0.14 -0.69 -0.14
Si 0.45 0.12 1.42
N 1.81 1.13 1.12
C -1.54 -0.78 -0.41
C -1.99 0.50 -0.53
C -0.82 1.30 -0.75
H 0.58 -2.65 -0.58
H 1.86 -1.43 -0.56
H 0.74 -1.54 -1.93
H 1.00 -0.90 2.34
H -0.73 0.76 2.05
H 1.74 1.96 0.56
H 2.54 1.20 1.81
H -2.08 -1.71 -0.56
H -3.00 0.88 -0.41
H -0.23 1.08 -1.62
H -0.73 2.31 -0.38

Product (Å), -36 kJ/mol from the start
C 0.59 -2.17 -0.53
C -0.07 -0.86 -0.15
Si 0.64 -0.01 1.35
N 2.03 0.90 0.92
C -1.13 -0.43 -0.86
C -1.84 0.84 -0.69
C -1.25 2.02 -0.51
H 0.55 -2.88 0.30
H 1.64 -2.01 -0.76
H 0.11 -2.63 -1.39
H 1.15 -1.05 2.26
H -0.43 0.74 2.04
H 1.99 1.68 0.28
H 2.75 1.05 1.60
H -1.53 -1.08 -1.64
H -2.92 0.79 -0.74
H -0.18 2.12 -0.52
H -1.83 2.92 -0.37

Changing bonds at start, saddle and product (Å; atoms numbered as listed): C2–C7 1.58, 2.19, 3.14


CC(=O)[OH+]CB(O)O → C/C(O)=[O+]/CB(O)O ([1,3] shift of a group)

Start (Å)
C 0.65 -1.12 0.10
O 0.20 0.16 -0.49
B 0.92 -0.80 1.64
O 1.45 -1.61 2.55
O 0.52 0.47 1.95
H 1.53 -1.42 -0.47
H -0.14 -1.84 -0.07
H 0.10 0.81 0.25
H 1.72 -2.49 2.29
H 0.64 0.75 2.85
C -1.36 1.55 -1.79
C -0.92 0.15 -1.56
O -1.17 -0.89 -2.00
H -1.74 1.98 -0.87
H -0.51 2.14 -2.14
H -2.14 1.53 -2.55

Saddle point (Å), 158 kJ/mol above the start
C 0.53 -1.42 0.17
O 0.18 0.74 -0.29
B 0.81 -1.07 1.70
O 1.32 -2.09 2.41
O 0.57 0.14 2.22
H 1.34 -1.42 -0.56
H -0.28 -2.08 -0.10
H 0.20 1.62 0.12
H 1.47 -2.96 2.02
H 0.77 0.19 3.16
C -1.30 1.73 -1.95
C -0.68 0.54 -1.30
O -0.84 -0.62 -1.59
H -1.80 2.34 -1.21
H -0.53 2.33 -2.43
H -2.02 1.40 -2.70

Product (Å), -64 kJ/mol from the start
C 0.29 -1.47 -0.28
O 1.10 1.01 -0.50
B 0.23 -1.32 1.31
O 0.74 -2.24 2.15
O -0.37 -0.20 1.77
H 1.29 -1.42 -0.69
H -0.19 -2.38 -0.64
H 1.32 1.95 -0.53
H 1.15 -3.02 1.79
H -0.41 -0.15 2.73
C -1.02 1.86 -1.34
C -0.11 0.78 -0.90
O -0.52 -0.40 -0.90
H -1.41 2.35 -0.45
H -0.49 2.59 -1.94
H -1.85 1.43 -1.90

Bond lengths, start to saddle to product (Å; atoms in order): C1–O2 1.49, 2.23, 2.62; C1–O13 2.79, 2.37, 1.48